Loss of ethylene, calculated barrier and reaction energy (electronic energies, gas phase; products apart; closed-shell steps only)

barrier, reaction energy in kcal/mol
CCN(C#N)C(N)=O>>C=C.N#C/N=C(\N)O  56.4 ± 0.6  29.1 ± 0.6
CCC1(O)NCN=C1C>>C=C.CC1=C(O)NCN1  68.3 ± 0.6  42.0 ± 0.6
C=C(OCC)C(=O)F>>C=C.C=C(O)C(=O)F  66.6 ± 0.6  15.6 ± 0.6
C#C[C@]1(CC)C[C@H]1C>>C=C.C=C=C1CC1C  66.2 ± 0.4  36.0 ± 0.3
CCC(C)(N)/N=C/ON>>C/C(N)=N\CON.C=C  62.8 ± 0.6  26.4 ± 0.6
CCOC(C)=C=COC>>C=C.COC=C=C(C)O  77.5 ± 0.4  19.2 ± 0.4
CCN(C#N)C(N)=O>>C=C.N#C/N=C(/N)O  63.0 ± 0.6  30.2 ± 0.6
C=NC(CCl)(OCC)SC>>C=C.C=NC(O)(CCl)SC  67.7 ± 0.7  16.8 ± 0.7
C#CC(C)(CC)OC(C)C>>C=C.C=C=C(C)OC(C)C  60.7 ± 0.4  23.1 ± 0.4
COCCCl>>C=C.COCl  95.4 ± 2.0  58.3 ± 0.3